Easiest reactions found, calculated (gas phase, electronic energies; reactants and products apart; closed-shell steps only; machine-learned potential)

reaction, barrier, reaction energy (kcal/mol)
C1CSSC1.C=CC(=S)C=N -> C/C=C(/C=N)SC1CCSS1 | 41.5 ± 2.1 | -22.8 ± 0.8
C1CSSC1.C=CC(=S)C=N -> N=C/C(S)=C/CC1CSSC1 | 44.0 ± 0.8 | -21.8 ± 0.8
C1CSSC1.C=CC(=S)C=N -> N=CC(=S)CCC1CSSC1 | 69.7 ± 0.8 | -23.3 ± 0.8
C/N=C/C(ON)C(=O)O -> CN/C=C/ON.O=C=O | 18.6 ± 0.6 | 1.8 ± 0.6
CN1CBNOC1 -> BN1CN(C)CO1 | 63.6 ± 2.1 | 12.9 ± 0.5
CN1CBNOC1 -> CN(C=O)CBN | 69.9 ± 2.1 | -56.0 ± 0.5
CN1CBNOC1 -> CN1CBNC1O | 76.0 ± 0.5 | -46.4 ± 0.5
CN1CBNOC1 -> B=NOCN(C)C | 80.0 ± 0.5 | 37.4 ± 0.5
CN1CBNOC1 -> CN1COB(N)C1 | 86.6 ± 0.6 | -77.1 ± 0.5
CN1CBNOC1 -> C=NCBNOC | 122.5 ± 0.5 | 14.1 ± 0.5
C/N=C/CC(=O)O.O=P(O)(O)O -> C/N=C/CC(O)(O)OP(=O)(O)O | 30.5 ± 0.8 | -3.4 ± 0.8
C/N=C/CC(=O)O.O=P(O)(O)O -> C=NC(CC(=O)O)P(O)(O)(O)O | 56.2 ± 0.9 | 22.7 ± 0.9
C=C/C=C/OC.C=NCCl -> CO/C=C/C(C)C/N=C/Cl | 35.6 ± 0.7 | -23.5 ± 0.7
C=C/C=C/OC.C=NCCl -> C=CCC(C/N=C\Cl)OC | 36.6 ± 0.7 | -21.4 ± 0.7
C=C/C=C/OC.C=NCCl -> C=CC(C/N=C\Cl)COC | 36.9 ± 0.7 | -19.7 ± 0.7
C=C/C=C/OC.C=NCCl -> C/C=C\C(/C=N\CCl)OC | 43.0 ± 0.7 | -15.6 ± 0.7
C=C/C=C/OC.C=NCCl -> COC=C=CCCNCCl | 47.1 ± 0.8 | -5.3 ± 0.7
C=C/C=C/OC.C=NCCl -> C=C=CC(CNCCl)OC | 50.0 ± 0.7 | -3.2 ± 0.7
CC/N=C\P(C)C -> C.C/C=N/C=P/C | 71.1 ± 0.5 | 18.7 ± 0.5
C=NCO -> C=N.C=O | 47.1 ± 0.3 | 17.9 ± 0.3
C=NCO -> C/N=C/O | 73.0 ± 0.3 | -14.2 ± 0.3
C=NCO -> CN1CO1 | 88.8 ± 0.3 | 41.4 ± 0.3
C=NCO -> C=NC=O.[H][H] | 89.0 ± 0.3 | 20.4 ± 0.3
C#CCCN=C.C=[N+](C)[O-] -> C=NCCC1=CON(C)C1 | 18.0 ± 0.7 | -44.7 ± 0.7
C#CCCN=C.C=[N+](C)[O-] -> C#CC(CN=C)CN(C)O | 40.7 ± 0.7 | -20.3 ± 0.7
C#CCCN=C.C=[N+](C)[O-] -> C#CCCN(C)CON=C | 66.2 ± 0.7 | -21.2 ± 0.7